Calculated reactions, lowest barriers found (gas phase, no zero-point energy; products apart)

Reactant: SC1=C(Cl)CCC1
Product: Cl[C@@]12CCC[C@@H]1S2
Barrier: 53.0 ± 2.1 kcal/mol
Reaction energy: 5.6 ± 0.5 kcal/mol

Reactant: SC1=C(Cl)CCC1
Product: CCCC(Cl)=C=S
Barrier: 74.4 ± 0.5 kcal/mol
Reaction energy: 24.1 ± 0.5 kcal/mol

Reactant: SC1=C(Cl)CCC1
Product: C=C(Cl)C1(S)CC1
Barrier: 77.9 ± 2.1 kcal/mol
Reaction energy: 27.1 ± 0.5 kcal/mol

Reactant: SC1=C(Cl)CCC1
Product: Cl.S=C1C=CCC1
Barrier: 107.2 ± 2.1 kcal/mol
Reaction energy: 11.0 ± 0.5 kcal/mol

Reactant: C[C@@]1(O)SN[C@H](F)C[C@@H]1O
Product: CC(=O)[C@@H](O)C[C@@H](F)NS
Barrier: 48.9 ± 0.7 kcal/mol
Reaction energy: 4.5 ± 0.7 kcal/mol

Reactant: C[C@@]1(O)SN[C@H](F)C[C@@H]1O
Product: C[C@@]1(O)SN=CC[C@@H]1O.F
Barrier: 49.9 ± 0.7 kcal/mol
Reaction energy: 10.9 ± 0.7 kcal/mol

Reactant: C[C@@]1(O)SN[C@H](F)C[C@@H]1O
Product: C[C@@H](F)NS[C@@](C)(O)C=O
Barrier: 91.9 ± 0.7 kcal/mol
Reaction energy: 4.6 ± 0.7 kcal/mol

Reactant: NC(P)C1=CNC1
Product: C=C(C=N)C(N)P
Barrier: 30.7 ± 0.5 kcal/mol
Reaction energy: -20.5 ± 0.5 kcal/mol

Reactant: NC(P)C1=CNC1
Product: N[C@@H]1P[C@H]2NC[C@@H]12
Barrier: 50.1 ± 2.1 kcal/mol
Reaction energy: -5.5 ± 0.5 kcal/mol

Reactant: NC(P)C1=CNC1
Product: N.P/C=C1\C=NC1
Barrier: 70.3 ± 0.5 kcal/mol
Reaction energy: 5.8 ± 0.5 kcal/mol

Reactant: NC(P)C1=CNC1
Product: N.P/C=C1/C=NC1
Barrier: 70.5 ± 0.5 kcal/mol
Reaction energy: 5.4 ± 0.5 kcal/mol

Reactant: COC(C)(N)C#CON
Product: C=O.CC(N)=C=CON
Barrier: 38.3 ± 0.6 kcal/mol
Reaction energy: 0.7 ± 0.6 kcal/mol

Reactant: COC(C)(N)C#CON
Product: CC(=N)C#CON.CO
Barrier: 50.7 ± 0.6 kcal/mol
Reaction energy: 11.1 ± 0.7 kcal/mol

Reactant: COC(C)(N)C#CON
Product: C=C(N)C#CON.CO
Barrier: 57.7 ± 0.6 kcal/mol
Reaction energy: 16.2 ± 0.6 kcal/mol

Reactant: COC(C)(N)C#CON
Product: C#CON.COC(C)=N
Barrier: 59.2 ± 0.6 kcal/mol
Reaction energy: 8.2 ± 0.6 kcal/mol

Reactant: C=C[B-]1(CO)C[SH+]1
Product: C=CBCO.C=S
Barrier: 45.2 ± 0.5 kcal/mol
Reaction energy: 41.1 ± 0.5 kcal/mol

Reactant: C=C[B-]1(CO)C[SH+]1
Product: CC1[S+]2C[B-]12CO
Barrier: 50.5 ± 0.5 kcal/mol
Reaction energy: -6.2 ± 0.5 kcal/mol

Reactant: C=C[B-]1(CO)C[SH+]1
Product: CC1COB1CS
Barrier: 51.7 ± 0.5 kcal/mol
Reaction energy: -29.6 ± 0.5 kcal/mol

Reactant: C/C(N)=C(\N)C=C=S
Product: CC(=N)/C(N)=C\C=S
Barrier: 26.4 ± 2.1 kcal/mol
Reaction energy: -13.2 ± 0.6 kcal/mol

Reactant: CO[C@@H]1C[C@H](O)C(C)=C=N1
Product: CC#CNC(CC=O)OC
Barrier: 33.3 ± 0.7 kcal/mol
Reaction energy: -5.6 ± 0.7 kcal/mol

Reactant: CO[C@@H]1C[C@H](O)C(C)=C=N1
Product: C=CO.CC#C/N=C\OC
Barrier: 42.0 ± 0.7 kcal/mol
Reaction energy: 18.1 ± 0.7 kcal/mol

Reactant: CO[C@@H]1C[C@H](O)C(C)=C=N1
Product: CC=C=NC(CC=O)OC
Barrier: 49.2 ± 0.7 kcal/mol
Reaction energy: -14.9 ± 0.7 kcal/mol

Reactant: CO[C@@H]1C[C@H](O)C(C)=C=N1
Product: CC#CNC(/C=C\O)OC
Barrier: 64.4 ± 0.8 kcal/mol
Reaction energy: 1.7 ± 0.7 kcal/mol

Reactant: C#CCNC(C)O
Product: C#CCN.CC=O
Barrier: 41.3 ± 0.5 kcal/mol
Reaction energy: 12.7 ± 0.5 kcal/mol

Reactant: C#CCNC(C)O
Product: C=C=C.CC(=N)O
Barrier: 46.3 ± 0.5 kcal/mol
Reaction energy: -1.9 ± 0.5 kcal/mol

Reactant: C#CCNC(C)O
Product: C#CC/N=C/C.O
Barrier: 54.2 ± 0.5 kcal/mol
Reaction energy: 11.1 ± 0.5 kcal/mol

Reactant: C#CCNC(C)O
Product: C=C1CNC(C)O1
Barrier: 58.2 ± 0.5 kcal/mol
Reaction energy: -29.2 ± 0.5 kcal/mol

Reactant: C#CCNC(C)O
Product: CC1NCC=CO1
Barrier: 78.1 ± 0.5 kcal/mol
Reaction energy: -30.1 ± 0.5 kcal/mol